Computed reactant, transition state and product (gas phase, electronic energies; machine-learned potential, ±2 kJ/mol)

NOCC1=CSC1=O → C#CCON.O=C=S (retro-[2+2] cycloaddition)

Start (Å)
N 0.569 -0.815 2.435
O -0.222 -0.351 1.333
C 0.637 -0.218 0.218
C -0.197 0.262 -0.913
C -1.495 0.594 -1.035
S -1.573 1.045 -2.760
C 0.184 0.529 -2.323
O 1.171 0.466 -2.975
H 0.097 -1.662 2.732
H 0.397 -0.129 3.162
H 1.439 0.493 0.436
H 1.102 -1.177 -0.025
H -2.302 0.604 -0.321

Saddle point (Å), 240 kJ/mol above the start
N 1.123 -0.898 2.326
O 0.008 -0.451 1.540
C 0.507 -0.188 0.243
C -0.606 0.273 -0.605
C -1.820 0.546 -0.670
S -1.515 1.178 -3.170
C -0.171 0.620 -2.354
O 0.965 0.374 -2.556
H 0.822 -1.798 2.685
H 1.128 -0.265 3.119
H 1.281 0.581 0.267
H 0.944 -1.085 -0.202
H -2.862 0.759 -0.660

Product (Å), 22 kJ/mol from the start
N 1.485 -0.977 2.307
O 0.178 -0.583 1.868
C 0.296 -0.220 0.498
C -1.023 0.191 0.029
C -2.108 0.531 -0.368
S -1.341 1.353 -3.973
C -0.103 0.833 -3.179
O 0.819 0.449 -2.595
H 1.343 -1.912 2.676
H 1.658 -0.384 3.112
H 1.010 0.599 0.386
H 0.659 -1.067 -0.086
H -3.068 0.829 -0.712

Bond lengths, start to saddle to product (Å; atoms in order): C4–C7 1.49, 1.84, 3.40; C5–S6 1.78, 2.60, 3.78